Lowest calculated barriers found (gas phase, electronic energies; relative to separate molecules; products in contact; machine-learned potential)

Reactant: O=[O+][O-].[SiH3]C1CS1
Product: OOO[SiH2]C1CS1
Barrier: 15.6 ± 0.5 kcal/mol
Reaction energy: -78.9 ± 0.5 kcal/mol

Reactant: O=[O+][O-].[SiH3]C1CS1
Product: [SiH3]OOOC1CS1
Barrier: 23.6 ± 2.1 kcal/mol
Reaction energy: -62.0 ± 0.5 kcal/mol

Reactant: O=[O+][O-].[SiH3]C1CS1
Product: [O-]OO.[SiH3]C1C=[S+]1
Barrier: 25.8 ± 2.1 kcal/mol
Reaction energy: 18.4 ± 2.1 kcal/mol